Isomers, calculated energies in kcal/mol (gas phase, no zero-point energy; best shapes found; ±0.7 kcal/mol)

COc1cnc(CO)[nH]1 < C=C1NC(OC)=CN1O < C=C1[NH+]=C(OC)CN1[O-]
0.0, 58.3, 96.4